Lowest calculated barriers found (gas phase, no zero-point energy; reactants and products apart; from a machine-learned potential, ±0.7 kcal/mol)

product, reaction energy, barrier (kcal/mol)

**COC1=C(OCO)C1(C)Br**
CO[C]/C(OCO)=C(\C)Br	+10.6	28.1
C=O.COC1=C(O)C1(C)Br	+18.1	52.7
**N[C@@]1(Cl)C[C@H](F)[C@]1(F)C[SiH3]**
Cl.N=C1C[C@H](F)[C@]1(F)C[SiH3]	+19.7	31.9
F.NC1(Cl)CC(F)=C1C[SiH3]	+19.8	70.0
F[C@H]1C=C(Cl)[C@@]1(F)C[SiH3].N	+25.1	70.3
F.N[C@@]1(Cl)C=C[C@]1(F)C[SiH3]	+20.8	71.0
N[C@@]1(Cl)CC[C@]1(F)C[SiH2]F	-51.6	80.8
**CON1CNO1.Cc1csnc1F**
CON1CN(c2nscc2C)O1.F	-11.3	30.9